Computed activation energies (electronic energies, gas phase; relative to separate molecules; closed-shell steps only; machine-learned potential)

{"reactant": "C=C(C)C(=C)C(=O)Br", "reactions_kcal_mol": [{"product": "CC1=C(C(=O)Br)CC1", "barrier": 38, "error": 1, "type": "ring closure (ring of 4)"}, {"product": "C=C(C)C1=C(Br)OC1", "barrier": 56, "error": 1, "type": "ring closure (ring of 4)"}, {"product": "C=C(C)C(=C)Br.[C-]#[O+]", "barrier": 62, "error": 1, "type": "loss of carbon monoxide"}, {"product": "CC(C(=O)Br)=C1CC1", "barrier": 68, "error": 2}]}

* * *

{"reactant": "C#CCO/C(F)=C(\\C)OC", "reactions_kcal_mol": [{"product": "C=C=CC(C)(OC)C(=O)F", "barrier": 19, "error": 1, "type": "[3,3] sigmatropic shift"}]}

* * *

{"reactant": "C#CC(=S)CC.N[C@@H]1[C@H]2CO[C@@H]12", "reactions_kcal_mol": [{"product": "CCC(S)=C=C[C@H]1O[C@H]2[C@H](N)[C@H]21", "barrier": 62, "error": 1, "type": "addition"}]}

* * *

{"reactant": "CC1(Cl)OCC(=O)O1", "reactions_kcal_mol": [{"product": "CC(=O)OCC(=O)Cl", "barrier": 30, "error": 1}, {"product": "C=C1OCC(=O)O1.Cl", "barrier": 36, "error": 1, "type": "loss of hydrogen chloride"}, {"product": "C=C(Cl)OCC(=O)O", "barrier": 62, "error": 1}, {"product": "CC(=O)OC(=O)CCl", "barrier": 66, "error": 1}, {"product": "O=C1COC(CCl)O1", "barrier": 76, "error": 1}, {"product": "CC1(Cl)OC=C(O)O1", "barrier": 86, "error": 1, "type": "[1,3] hydrogen shift"}]}

* * *

{"reactant": "C=N[C@@H](CF)[C@@H]1C=C[C@H]1O", "reactions_kcal_mol": [{"product": "C=NC(/C=C/C=C/O)CF", "barrier": 26, "error": 1, "type": "ring opening"}, {"product": "O[C@H]1C=C[C@@H]1C/N=C/CF", "barrier": 39, "error": 1, "type": "[3,3] sigmatropic shift"}, {"product": "OC1=C[C@H]2CN[C@@H](CF)[C@@H]12", "barrier": 44, "error": 1}, {"product": "C=NC(CF)C/C=C\\C=O", "barrier": 77, "error": 1}]}

* * *

{"reactant": "C=C(C(N)=O)C(C)(C)C", "reactions_kcal_mol": [{"product": "C=C(C(=N)O)C(C)(C)C", "barrier": 45, "error": 1, "type": "[1,3] hydrogen shift"}, {"product": "CC(C)(C)C1(C)NC1=O", "barrier": 67, "error": 1}, {"product": "C=CC(C)(C)C.N=C=O", "barrier": 78, "error": 1, "type": "loss of isocyanic acid"}, {"product": "CC(C)(C)[C@@]12C[C@]1(N)O2", "barrier": 85, "error": 1}]}